Computed reactions, easiest found (gas phase, electronic energies; products apart; ±0.9 kcal/mol)

**CC(=O)OC([SiH3])CO**

| product | barrier (kcal/mol) | reaction energy (kcal/mol) | kind |
|---|---|---|---|
| C[C@@]1(O)OC[C@@H]([SiH3])O1 | 44.3 | 6.6 |  |
| C=C([SiH3])OC(C)=O.O | 63.0 | 7.8 | loss of water |
| CC(=O)O.OCC=[SiH2] | 63.4 | 30.7 | loss of acetic acid |
| CC=O.OCC1O[SiH2]1 | 68.9 | 26.4 | loss of acetaldehyde |
| C=C(O)OC([SiH3])CO | 76.2 | 27.6 | [1,3] hydrogen shift |
| C=C=O.OCC(O)[SiH3] | 77.7 | 40.2 | loss of ketene |
| C=O.CC(=O)OC[SiH3] | 94.5 | 20.6 | loss of formaldehyde |

* * *

**CC(=O)OC(C=O)COC(F)(F)F**

| product | barrier (kcal/mol) | reaction energy (kcal/mol) | kind |
|---|---|---|---|
| CC1(O)OC=C(COC(F)(F)F)O1 | 47.4 | 12.0 |  |
| C[C@@H]1OC(=O)[C@@H](COC(F)(F)F)O1 | 68.1 | -4.0 |  |
| CC(=O)O/C(=C/O)COC(F)(F)F | 70.0 | 9.0 | [1,3] hydrogen shift |
| CC(=O)O.O=C/C=C/OC(F)(F)F | 74.2 | 10.4 | loss of acetic acid |
| CC(=O)O.O=C=CCOC(F)(F)F | 76.3 | 12.0 | loss of acetic acid |
| C=C(O)OC(C=O)COC(F)(F)F | 76.5 | 28.5 | [1,3] hydrogen shift |
| CC(=O)O/C(=C\O)COC(F)(F)F | 79.1 | 6.1 | [1,3] hydrogen shift |
| C=O.CC(=O)O/C=C/OC(F)(F)F | 82.4 | 33.6 | loss of formaldehyde |